Calculated reaction energies (electronic energies, gas phase; relative to the pair in contact; products in contact; closed-shell steps only)

Reactions of C=CC(=O)Cc1ccco1.C[O-]
* C=CC(=O)Cc1c[c-]co1.CO, ΔE = 3.5 ± 0.5 kcal/mol  (hydrogen transfer between molecules)

---

Reactions of CC(=O)/C=C/OC(F)(F)F.[Cl-]
* CC(=O)/C=C/Cl.[O-]C(F)(F)F, ΔE = -2.1 ± 0.8 kcal/mol  (substitution at carbon)
* CC(=O)/C=C/[O-].FC(F)(F)Cl, ΔE = 24.1 ± 0.8 kcal/mol  (substitution at carbon)
* C#C.CC(=O)Cl.[O-]C(F)(F)F, ΔE = 24.1 ± 0.8 kcal/mol  (loss of acetylene)

---

Reactions of C=CC(=O)Cc1cccs1.[Br-]
* C=CC(=O)C/C([S-])=C/C=C/Br, ΔE = 31.9 ± 0.8 kcal/mol
* C=CC(=O)C/C(Br)=C\C=C/[S-], ΔE = 34.2 ± 0.8 kcal/mol

---

Reactions of COC(=O)/C=C/C(C)=O.O=[N+]=O
* C/C(=C/CC#[O+])O[N+](=O)[O-].C=O, ΔE = 7.8 ± 0.8 kcal/mol

---

Reactions of C=CC(=O)CCCO.[CH2-]C#N
* N#CCC/C=C(/[O-])CCCO, ΔE = -26.6 ± 0.8 kcal/mol  (addition)
* C=CC(=O)CCC[O-].CC#N, ΔE = 3.4 ± 0.8 kcal/mol  (hydrogen transfer between molecules)
* C=C=C([O-])CCCO.CC#N, ΔE = 13.2 ± 0.8 kcal/mol  (hydrogen transfer between molecules)

---

Reactions of CO/C=C\C(C)=O.C[O-]
* CO.CO/[C-]=C\C(C)=O, ΔE = 5.2 ± 0.4 kcal/mol  (hydrogen transfer between molecules)
* CC(=O)/C=C\[O-].COC, ΔE = -27.9 ± 0.4 kcal/mol  (substitution at carbon)

---

Reactions of C1=CCC1.C=[N+]([O-])[O-]
* C1=CC[CH-]1.C[N+](=O)[O-], ΔE = 31.8 ± 0.6 kcal/mol  (hydrogen transfer between molecules)
* [CH]N([O-])OC1CCC1, ΔE = 20.8 ± 0.6 kcal/mol  (addition)
* O=NCCC/C=C\[O-], ΔE = -41.8 ± 0.6 kcal/mol

---

Reactions of CC(=O)/C=C/C(N)=O.[Br-]
* CC(=O)C(Br)CC(=N)[O-], ΔE = 35.7 ± 0.7 kcal/mol  (addition)

---

Reactions of C=CC(C)=O.[F-]
* C=CC(=C)[O-].F, ΔE = 4.0 ± 0.4 kcal/mol  (hydrogen transfer between molecules)
* C/C([O-])=C\CF, ΔE = 3.6 ± 0.4 kcal/mol  (addition)

---

Reactions of CC(=O)/C=C/C(F)(F)F.[Cl-]
* C=C([O-])Cl.C=CC(F)(F)F, ΔE = 32.7 ± 0.7 kcal/mol
* CCl.O=[C-]/C=C/C(F)(F)F, ΔE = 73.6 ± 0.8 kcal/mol  (substitution at carbon)

---

Reactions of C=CC(=O)Cc1ccccc1.[F-]
* [O-]/C(=C/CF)Cc1ccccc1, ΔE = 5.5 ± 0.8 kcal/mol  (addition)
* [O-]/C(=C\CF)Cc1ccccc1, ΔE = 4.1 ± 0.8 kcal/mol  (addition)
* C=CC(=C)[O-].Fc1ccccc1, ΔE = 30.0 ± 0.8 kcal/mol  (substitution at carbon)

---

Reactions of C=CC(=O)CO.[N-]=[N+]=[N-]
* [N-]=[N+]=NC/C=C(\[O-])CO, ΔE = 2.7 ± 0.6 kcal/mol  (addition)
* C=CC1(CO)[N-]N=NO1, ΔE = 25.3 ± 0.7 kcal/mol  ([3+2] cycloaddition)